Loss of nitrogen, calculated (gas phase, no zero-point energy; products apart; closed-shell steps only)

(barrier, reaction energy; kcal/mol)
- CC(C)(N=N)N=N → CC(C)=NN.N#N: 5 ± 1, -61 ± 1
- [N-]=[N+]=N/C=C/c1ccncc1 → C1=NC1c1ccncc1.N#N: 31 ± 2, -25 ± 1
- [N-]=[N+]=N/C=C/c1cccs1 → N#C/C=C1\CC=CS1.N#N: 78 ± 1, -51 ± 1
- [N-]=[N+]=N/C=C/C(N)=O → N#N.NC(=O)C1C=N1: 32 ± 2, -25 ± 1
- CC(=O)O/C=C\N=[N+]=[N-] → CC(=O)OC1C=N1.N#N: 34 ± 2, -29 ± 1
- [N-]=[N+]=N/C=C\C1CCC1 → C1=NC1C1CCC1.N#N: 33 ± 2, -25 ± 1
- C=C(C)/C=C\N=[N+]=[N-] → C=C(C)C1C=N1.N#N: 32 ± 2, -25 ± 1
- CN(C)/C=C/N=[N+]=[N-] → CN(C)C1C=N1.N#N: 27 ± 1, -26 ± 1
- CS/C=C\N=[N+]=[N-] → CSC1C=N1.N#N: 31 ± 2, -26 ± 1